Retro-[2+2] cycloaddition, calculated (gas phase, no zero-point energy; closed-shell steps only; machine-learned potential)

barrier in kcal/mol
NC1ON=C1[SiH2]O>>N#C[SiH2]O.NC=O  33.1 ± 0.5
S=C1SCS1>>C=S.S=C=S  49.7 ± 0.4
C=C(C)C1=C(Cl)OC1>>C=C(C)C#CCl.C=O  86.3 ± 0.6
CO[C@@H]1CO[C@]1(C)Br>>C=O.CO/C=C(/C)Br  67.0 ± 2.1
C[C@@H](O)[C@@H]([C@H](O)F)N1CCO1>>C=N[C@H]([C@H](O)F)[C@@H](C)O.C=O  36.3 ± 2.2
C=C(C)C1(ON)CCC1=O>>C=C(C)C(=C)ON.C=C=O  59.8 ± 0.7
BrC[C@@]1(Br)CO[C@@H]1Br>>C=C(Br)CBr.O=CBr  58.9 ± 0.6
C=CN(C)[C@@H]1SC[C@H]1Br>>C=CBr.C=CN(C)C=S  58.5 ± 0.7
CN1OC(=O)C1CN>>C/N=C/CN.O=C=O  31.3 ± 0.6
CO[C@@H]1CO[C@]1(C)Br>>C=COC.CC(=O)Br  65.6 ± 0.6